Computed barriers for different R in [R]CNC(C)=O ([1,3] hydrogen shift) (electronic energies, gas phase; closed-shell steps only; lowest routes found; machine-learned potential, ±0.6 kcal/mol)

R = trifluoromethoxy: CC(=O)NCOC(F)(F)F → C=C(O)NCOC(F)(F)F

| R | barrier relative to R = H (kcal/mol) | reaction energy (kcal/mol) |
|---|---|---|
| fluoro | 1.6 | 22.8 |
| cyclopropyl | 0.0 | 24.4 |
| hydroxymethyl | 1.7 | 27.4 |
| methylthio | 0.4 | 25.9 |
| propynyl | 0.4 | 24.7 |
| 4-pyridyl | 0.7 | 26.3 |
| dihydroxyboryl | 3.3 | 30.6 |
| propargyl | 1.1 | 25.2 |
| methoxymethyl | 0.0 | 26.3 |
| trifluoromethoxy | 3.0 | 24.5 |
| ethyl | -0.2 | 26.3 |
| methoxycarbonyl | 3.4 | 26.1 |
| chloromethyl | 1.2 | 26.8 |
| trifluoromethyl | 1.8 | 25.5 |
| acetamido | 0.9 | 26.1 |
| cyano | 2.1 | 23.9 |
| ethynyl | 0.7 | 26.4 |
| acetyl | 3.1 | 26.8 |
| 2-hydroxyethyl | 5.9 | 30.6 |
| carboxy | 3.6 | 25.1 |
| chloro | 1.9 | 23.4 |
| isopropenyl | 0.7 | 25.1 |
| fluoromethyl | 1.3 | 25.1 |
| aminomethyl | 2.2 | 27.1 |
| cyanomethyl | 2.3 | 26.4 |
| amino | 0.9 | 24.8 |
| methyl | 0.2 | 25.9 |
| carbamoyl | 1.3 | 27.6 |
| silyl | 2.5 | 27.7 |
| difluoromethyl | 1.1 | 26.3 |
| dimethylphosphino | 0.5 | 25.2 |
| H | 0.0 | 24.2 |
| vinyl | 0.1 | 24.5 |
| hydroxy | 0.7 | 26.3 |
| methylsulfonyl | 1.9 | 25.6 |
| isopropyl | 0.6 | 25.1 |
(R = H: 66.6 kcal/mol)